Calculated reaction path (electronic energies, gas phase; ±0.03 eV)

CS(=O)(=O)[C@H]1C(=O)OC[C@@H]1CN → CS(=O)(=O)[C@@H]1[C@H]2CN[C@]1(O)OC2

23
reactant, positions in Å
C -1.3 0.3 -1.4
O -2.0 0.1 -0.2
C -1.2 -0.1 0.9
O -1.7 -0.2 2.0
C 0.2 -0.0 0.4
C 0.2 -0.2 -1.1
S 1.0 1.5 0.8
C 0.9 1.6 2.6
O 0.1 2.6 0.3
O 2.4 1.4 0.4
C 0.4 -1.6 -1.5
N -0.5 -2.5 -0.8
H -1.7 -0.2 -2.2
H -1.3 1.4 -1.6
H 0.8 -0.8 0.9
H 0.9 0.5 -1.6
H -0.1 1.5 2.9
H 1.5 0.8 3.0
H 1.3 2.6 2.9
H 0.3 -1.7 -2.6
H 1.4 -1.9 -1.3
H -0.2 -3.5 -1.0
H -1.4 -2.4 -1.0

23
transition state, 2.57 eV above the reactant
C -1.0 0.5 -1.5
O -1.7 0.2 -0.3
C -0.8 -0.6 0.4
O -1.1 -1.1 1.6
C 0.6 -0.0 0.1
C 0.4 -0.1 -1.4
S 1.0 1.6 0.8
C 0.5 1.4 2.5
O 0.1 2.6 0.2
O 2.4 1.7 0.7
C 0.3 -1.7 -1.5
N -0.7 -2.0 -0.4
H -1.6 0.0 -2.3
H -1.0 1.6 -1.7
H 1.4 -0.7 0.5
H 1.1 0.3 -2.0
H -0.5 1.1 2.6
H 1.2 0.7 2.9
H 0.7 2.4 2.9
H -0.2 -2.0 -2.4
H 1.2 -2.2 -1.3
H -0.7 -2.2 0.8
H -1.6 -2.2 -0.7

23
product, +0.79 eV relative to the reactant
C -1.0 0.5 -1.5
O -1.7 0.1 -0.3
C -0.7 -0.8 0.3
O -1.2 -1.0 1.6
C 0.6 -0.1 0.1
C 0.4 -0.1 -1.4
S 1.0 1.5 0.8
C 0.5 1.4 2.5
O 0.1 2.5 0.2
O 2.4 1.7 0.7
C 0.2 -1.6 -1.6
N -0.6 -2.0 -0.4
H -1.6 0.1 -2.4
H -1.0 1.6 -1.6
H 1.4 -0.7 0.4
H 1.1 0.4 -2.0
H -0.6 1.2 2.5
H 1.0 0.6 2.9
H 0.8 2.3 2.9
H -0.3 -1.9 -2.5
H 1.2 -2.1 -1.6
H -0.9 -1.9 1.8
H -1.5 -2.4 -0.7

Changing bonds at start, saddle and product (Å; atoms numbered as listed): N12–H22 1.01, 1.24, 2.27; C3–N12 3.05, 1.56, 1.46; O4–H22 4.64, 1.38, 0.96


CC1=C=C(C)[C@H]2C[C@H]2S1 → CC#C/C(C)=C/CC=S

19
reactant, positions in Å
C -0.2 -2.1 -2.3
C -0.4 -1.0 -1.4
C 0.5 -0.0 -1.1
C 0.8 0.7 0.0
C 1.3 2.1 0.0
C 0.3 0.1 1.3
C -1.0 0.7 1.9
C -1.0 -0.7 1.2
S -1.8 -0.9 -0.4
H -0.3 -3.1 -1.7
H 0.8 -2.1 -2.7
H -0.9 -2.1 -3.1
H 0.6 2.8 0.6
H 2.3 2.2 0.6
H 1.4 2.5 -1.0
H 1.0 -0.3 2.0
H -1.1 0.7 3.0
H -1.4 1.5 1.3
H -1.1 -1.5 1.8

19
transition state, 1.15 eV above the reactant
C 0.2 -2.2 -2.2
C 0.4 -1.1 -1.3
C 1.1 -0.3 -0.7
C 0.9 0.7 0.2
C 0.8 2.1 -0.2
C 0.4 0.3 1.5
C -0.9 0.8 2.0
C -1.3 -0.5 1.2
S -1.7 -0.6 -0.4
H -0.3 -3.1 -1.7
H 1.1 -2.5 -2.7
H -0.5 -1.9 -3.1
H 0.5 2.8 0.6
H 1.8 2.5 -0.6
H 0.1 2.2 -1.0
H 0.8 -0.6 1.9
H -1.0 0.7 3.1
H -1.2 1.7 1.6
H -1.3 -1.4 1.8

19
product, -0.37 eV relative to the reactant
C 2.7 -2.1 -2.2
C 1.8 -1.2 -1.4
C 1.0 -0.6 -0.7
C 0.1 0.3 -0.0
C -0.4 1.5 -0.8
C -0.2 0.0 1.2
C -1.2 0.8 2.1
C -2.6 0.3 1.9
S -3.8 1.2 1.3
H 2.5 -3.2 -1.9
H 3.7 -1.9 -2.0
H 2.5 -2.0 -3.2
H -1.2 2.0 -0.3
H 0.4 2.1 -1.1
H -0.9 1.1 -1.7
H 0.2 -0.9 1.7
H -0.9 0.7 3.1
H -1.1 1.9 1.9
H -2.7 -0.7 2.1

Changing bonds at start, saddle and product (Å; atoms numbered as listed): C2–S9 1.78, 2.37, 6.67; C6–C8 1.51, 1.91, 2.46


O=C1OCCC1CCO → O[C@]12OCC[C@H]1CCO2

19
reactant, positions in Å
C 2.3 0.4 0.0
O 1.9 -0.8 -0.6
C 0.6 -0.8 -0.9
O 0.1 -1.8 -1.5
C -0.0 0.5 -0.5
C 1.1 1.4 -0.3
C -0.9 0.3 0.7
C -2.1 -0.6 0.6
O -1.8 -2.0 0.7
H 2.3 0.3 1.1
H 3.2 0.7 -0.3
H -0.7 0.8 -1.3
H 1.4 1.9 -1.3
H 1.0 2.2 0.4
H -0.3 -0.0 1.6
H -1.2 1.3 1.0
H -2.8 -0.4 1.5
H -2.7 -0.3 -0.3
H -1.3 -2.2 -0.2

19
transition state, 1.89 eV above the reactant
C 2.0 0.1 0.3
O 1.6 -1.0 -0.5
C 0.3 -0.8 -0.8
O -0.2 -1.6 -1.7
C -0.1 0.7 -0.5
C 1.2 1.3 -0.3
C -1.1 0.7 0.7
C -1.8 -0.7 0.6
O -0.8 -1.6 0.4
H 1.8 -0.1 1.3
H 3.1 0.2 0.2
H -0.6 1.0 -1.4
H 1.7 1.7 -1.2
H 1.2 2.1 0.4
H -0.5 0.7 1.6
H -1.8 1.5 0.6
H -2.3 -0.9 1.6
H -2.5 -0.7 -0.2
H -0.8 -2.0 -0.8

19
product, +0.20 eV relative to the reactant
C 1.9 -0.0 0.3
O 1.4 -1.1 -0.4
C 0.0 -0.8 -0.6
O -0.4 -1.3 -1.8
C -0.2 0.7 -0.5
C 1.3 1.2 -0.2
C -1.1 0.9 0.7
C -1.7 -0.5 0.8
O -0.6 -1.4 0.5
H 1.7 -0.2 1.4
H 3.0 -0.0 0.2
H -0.6 1.1 -1.4
H 1.7 1.5 -1.2
H 1.3 2.1 0.4
H -0.6 1.1 1.6
H -1.9 1.6 0.5
H -2.1 -0.8 1.8
H -2.5 -0.7 0.0
H -0.3 -2.3 -1.7

Bond lengths, start to saddle to product (Å; atoms in order): O9–H19 0.96, 1.25, 2.45; C3–O9 3.10, 1.82, 1.41; O4–H19 1.97, 1.21, 0.96